Addition: 15 computed examples (gas phase, no zero-point energy; relative to separate molecules; ±0.8 kcal/mol)

(reaction energy; kcal/mol)
- C#CCC=C=O.C=C(S)C(C)O → C#CCCC(=O)OC(C)C(=C)S: -41
- BN(C)CC.C/N=C(/C)SC → CCN(C)BC(C)(NC)SC: -16
- C#CCC=C=O.C=C(S)C(C)O → C#CCCC(=O)CC(=S)C(C)O: -35
- C#CC(S)SN.F/C(Cl)=C1\CN1 → NSC(S)=C=C[C@@](F)(Cl)[C@H]1CN1: -45
- C=CSCCF.O[C@@H]1N[C@H]1CCl → C[C@@H](O[C@@H]1N[C@H]1CCl)SCCF: -16
- C#CN/C=C\C.C=CC(Br)CO → C=CC(Br)COC[C]N/C=C\C: -3
- C=C(C)P1OS1.CP1C=C(Br)C1 → C=C(C[C@@H]1[C@@H](Br)CP1C)P1OS1: -26
- CNC#CC=N.ONC1(F)CS1 → CN/C(=C\C=N)ONC1(F)CS1: -46
- O/C(Cl)=C(\F)Br.S=C1CCCO1 → O[C@@](Cl)(SC1=CCCO1)[C@@H](F)Br: -16
- N=NC(=O)F.S=C1CC=NN1 → NN(SC1=NN=CC1)C(=O)F: -14
- CCC(O)C#N.O=CC1C=N1 → CC[C@@H](C#N)O[C@H](O)[C@H]1C=N1: -14
- CNOCOC.O=c1son(Cl)c1=S → COCON(C)SC1C(=O)SON1Cl: -13
- ClC1=CC1.S=C1C[C@@H]2O[C@H]12 → ClC1(SC2=C[C@@H]3O[C@H]23)CC1: -34
- C=CSCCF.O[C@@H]1N[C@H]1CCl → C[C@H](SCCF)N1[C@@H](O)[C@@H]1CCl: -21
- BN1CC1N=O.N/N=C1\NOS1 → BN1C[C@@H]1N([O-])[C@]1(N=[NH2+])NOS1: 6